Calculated start, saddle point and product (gas phase, no zero-point energy; from a machine-learned potential, ±0.7 kcal/mol)

CCCO/N=N\CC(C)C → CC(C)[CH-][N+]#N.CCCO

Start (Å)
C -4.74 -0.28 0.09
C -3.25 -0.29 0.41
C -2.43 -0.12 -0.85
O -1.05 -0.15 -0.48
N -0.27 0.18 -1.62
N 0.93 0.17 -1.42
C 1.44 -0.18 -0.09
C 2.95 -0.03 -0.06
C 3.35 1.42 -0.26
C 3.50 -0.58 1.25
H -5.00 -1.10 -0.59
H -5.04 0.65 -0.38
H -5.33 -0.40 0.99
H -3.01 0.51 1.10
H -2.97 -1.23 0.89
H -2.63 -0.93 -1.56
H -2.65 0.83 -1.34
H 0.97 0.45 0.66
H 1.13 -1.21 0.13
H 3.35 -0.63 -0.89
H 2.96 2.04 0.55
H 2.95 1.81 -1.20
H 4.43 1.53 -0.28
H 3.24 -1.63 1.39
H 3.10 -0.01 2.10
H 4.58 -0.49 1.28

Saddle point (Å), 38 kcal/mol above the start
C -4.13 0.81 0.93
C -2.85 0.02 1.16
C -1.94 0.01 -0.07
O -0.95 -0.96 0.09
N -0.31 -0.97 -2.21
N 0.77 -1.08 -1.92
C 1.49 -1.13 -0.66
C 2.73 -0.27 -0.59
C 2.47 1.16 -1.04
C 3.22 -0.32 0.85
H -4.73 0.34 0.14
H -3.92 1.83 0.62
H -4.74 0.85 1.83
H -2.30 0.43 2.00
H -3.08 -1.01 1.41
H -2.56 -0.21 -0.96
H -1.53 1.02 -0.21
H 0.44 -0.82 -0.05
H 1.69 -2.19 -0.48
H 3.51 -0.71 -1.23
H 1.69 1.61 -0.43
H 2.16 1.20 -2.08
H 3.38 1.75 -0.94
H 3.39 -1.35 1.18
H 2.48 0.12 1.52
H 4.15 0.23 0.96

Product (Å), -5 kcal/mol from the start
C -3.70 1.37 0.86
C -2.64 0.47 1.48
C -1.59 0.07 0.48
O -0.60 -0.71 1.14
N -0.28 -0.93 -2.85
N 0.53 -1.22 -2.11
C 1.44 -1.49 -1.21
C 2.52 -0.47 -0.90
C 1.98 0.95 -0.97
C 3.09 -0.77 0.48
H -4.19 0.87 0.03
H -3.26 2.29 0.48
H -4.47 1.64 1.59
H -2.15 0.99 2.31
H -3.09 -0.43 1.89
H -2.05 -0.49 -0.34
H -1.14 0.97 0.04
H 0.00 -1.05 0.47
H 1.54 -2.54 -0.98
H 3.32 -0.57 -1.63
H 1.23 1.11 -0.20
H 1.54 1.18 -1.94
H 2.80 1.66 -0.80
H 3.46 -1.79 0.54
H 2.32 -0.64 1.25
H 3.91 -0.09 0.70

Changing bonds at start, saddle and product (Å; atoms numbered as listed): O4–N5 1.42, 2.39, 4.00; C7–H18 1.09, 1.25, 2.26; O4–H18 2.39, 1.40, 0.96


CP(C)c1ccccn1.[Cl-] → C/P=c1/cccc[n-]1.CCl (substitution at carbon)

Start (Å)
C 2.20 -0.47 0.90
C 1.83 -0.90 2.17
C 0.52 -0.71 2.58
N -0.41 -0.13 1.82
C -0.05 0.28 0.59
C 1.25 0.13 0.09
P -1.36 1.14 -0.36
C -0.83 0.81 -2.08
C -2.70 -0.11 -0.18
H 3.21 -0.59 0.53
H 2.54 -1.38 2.83
H 0.19 -1.03 3.56
H 1.54 0.48 -0.90
H -1.62 1.14 -2.75
H 0.09 1.34 -2.33
H -0.64 -0.26 -2.24
H -3.57 0.23 -0.74
H -2.39 -1.08 -0.57
H -2.96 -0.20 0.87
Cl 2.70 1.07 -2.88

Saddle point (Å), 52 kcal/mol above the start
C 2.22 0.05 1.40
C 1.74 -0.80 2.39
C 0.37 -1.01 2.44
N -0.52 -0.45 1.61
C -0.06 0.41 0.66
C 1.33 0.66 0.54
P -1.18 1.25 -0.46
C -0.11 0.22 -2.65
C -2.73 0.30 -0.11
H 3.29 0.23 1.29
H 2.40 -1.30 3.10
H -0.05 -1.68 3.19
H 1.68 1.32 -0.24
H -1.12 0.23 -3.03
H 0.43 1.15 -2.64
H 0.19 -0.57 -1.99
H -3.50 0.65 -0.80
H -2.58 -0.78 -0.26
H -3.07 0.45 0.91
Cl 0.81 -0.56 -4.44

Product (Å), 42 kcal/mol from the start
C 2.06 0.64 1.13
C 1.65 -0.51 1.83
C 0.30 -0.84 1.76
N -0.62 -0.17 1.06
C -0.23 0.95 0.37
C 1.14 1.36 0.42
P -1.35 1.88 -0.63
C 0.44 -1.27 -1.80
C -2.90 0.89 -0.36
H 3.10 0.95 1.15
H 2.34 -1.11 2.42
H -0.06 -1.71 2.30
H 1.43 2.25 -0.12
H -0.61 -1.35 -1.55
H 0.64 -0.29 -2.22
H 1.06 -1.46 -0.93
H -3.70 1.33 -0.95
H -2.77 -0.15 -0.65
H -3.20 0.90 0.69
Cl 0.82 -2.51 -3.04

Bond lengths, start to saddle to product (Å; atoms in order): P7–C8 1.83, 2.65, 3.81; C8–Cl20 3.63, 2.15, 1.80